Computed reactions, easiest found (gas phase, electronic energies; relative to separate molecules; products apart, ions in contact; closed-shell steps only)

From CC(=C=O)CF.C[SiH2]SSC

| product | barrier (kcal/mol) | reaction energy (kcal/mol) | kind |
|---|---|---|---|
| CSS[Si@H](C)[C@@](C)(C=O)CF | 23.2 ± 0.8 | -31.1 ± 0.8 | addition |
| CSS[SiH2]C(C)(CF)C(C)=O | 48.7 ± 0.8 | -25.7 ± 0.8 |  |
| CSS[SiH](C)/C(O)=C(\C)CF | 77.8 ± 0.8 | -23.8 ± 0.8 | addition |

From C=NC(O)O

| product | barrier (kcal/mol) | reaction energy (kcal/mol) | kind |
|---|---|---|---|
| C=N.O=CO | 40.8 ± 0.3 | 1.8 ± 0.3 | loss of formic acid |
| C=NC=O.O | 44.1 ± 0.3 | 8.2 ± 0.3 | loss of water |
| O/C=N/CO | 57.2 ± 0.4 | -4.8 ± 0.3 | [1,3] shift of a group |
| CN1OC1O | 89.3 ± 0.3 | 43.4 ± 0.3 |  |

From OC1=C[SiH2]NCC1

| product | barrier (kcal/mol) | reaction energy (kcal/mol) | kind |
|---|---|---|---|
| O=C1CCN[SiH2]C1 | 57.1 ± 0.5 | -7.5 ± 0.5 | [1,3] hydrogen shift |
| OC1=C[SiH2][NH2+]C[CH-]1 | 61.6 ± 0.5 | 41.8 ± 0.5 | hydrogen shift |
| C=N[SiH2]CC(=C)O | 77.2 ± 0.5 | 23.6 ± 0.5 |  |
| C1#C[SiH2]NCC1.O | 81.2 ± 0.5 | 47.0 ± 0.5 | loss of water |
| C1=CCN[SiH2]C=1.O | 86.4 ± 0.5 | 49.9 ± 0.5 | loss of water |
| CCN[SiH2]C=C=O | 88.5 ± 0.5 | 5.3 ± 0.5 |  |

From CC1=NC(=O)CC1C

| product | barrier (kcal/mol) | reaction energy (kcal/mol) | kind |
|---|---|---|---|
| C=C1NC(=O)CC1C | 69.9 ± 0.6 | -3.7 ± 0.6 | [1,3] hydrogen shift |
| CC1=C(C)NC(=O)C1 | 75.5 ± 0.6 | -4.6 ± 0.6 |  |
| CC1=NC(O)=CC1C | 76.5 ± 0.6 | 13.2 ± 0.6 | [1,3] hydrogen shift |
| C=C/C(C)=N\C(=C)O | 81.6 ± 0.6 | 35.6 ± 0.6 |  |
| CC(=N)C(C)C=C=O | 87.2 ± 0.6 | 29.0 ± 0.6 |  |
| C[C@]12C[C@H]1CC(O)=N2 | 89.7 ± 2.1 | 18.3 ± 0.6 |  |
| CC1=C(C)N=C(O)C1 | 97.3 ± 0.6 | 7.0 ± 0.6 | [1,5] hydrogen shift |

From NC[NH+]=C=NCB(O)O

| product | barrier (kcal/mol) | reaction energy (kcal/mol) | kind |
|---|---|---|---|
| C=[NH2+].N=C=NCB(O)O | 7.1 ± 0.6 | 6.1 ± 0.6 | dissociation |
| [NH3+]CN=C=NCB(O)O | 27.6 ± 0.6 | 3.8 ± 0.6 | [1,3] hydrogen shift |
| NC[NH2+]C1=NCB(O)O1 | 52.0 ± 0.6 | -2.3 ± 0.6 |  |

From C/C=N\N=C\C.COC(C)N1NO1

| product | barrier (kcal/mol) | reaction energy (kcal/mol) | kind |
|---|---|---|---|
| C.C/C=N/N=C\N1ON1C(C)OC | 97.3 ± 0.9 | 4.0 ± 0.9 |  |